Calculated relative energies of isomers, kcal/mol (gas phase, no zero-point energy; best shapes found; ±0.8 kcal/mol)

| isomer | energy |
|---|---|
| CC(=O)SC[C@@H](N=N)[C@@H](O)Br | 0.0 |
| CC(=O)O[C@@H](Br)[C@@H](CS)N=N | 0.3 |
| C[C@]1(O)O[C@@H](Br)[C@H](N=N)CS1 | 6.6 |